Addition, calculated reaction energy (electronic energies, gas phase; relative to separate molecules; machine-learned potential, ±0.04 eV)

(reaction energy; eV)
C/N=C/C1NS1.O/C=C(/Cl)CO | C=N[C@H]([C@@H](O)[C@@H](Cl)CO)[C@H]1NS1 | -0.86
N=CCC1C=C1.P[C@H]1C[C@H]1Cl | N[C@H](CC1C=C1)P[C@H]1C[C@H]1Cl | -0.89
C#C/C(S)=N/C.ClC1(Br)C[SiH2]1 | CNC(S)=C=C[C@H]1[SiH2][C@@]1(Cl)Br | -0.87
C=C(C)P(C)Cl.Cc1coc(Br)c1 | C=C1C=C(Br)OC1C(C)(C)P(C)Cl | -0.50
C#C/C(S)=N/C.ClC1(Br)C[SiH2]1 | CNC(S)=C=C[Si@H]1C[C@@]1(Cl)Br | -1.35